Computed barriers and reaction energies (gas phase, electronic energies; reactants and products apart; closed-shell steps only; machine-learned potential)

CC[C:1](C)(C=[NH:2])[N:3]=[NH:4] → CC/[C:1](C)=C/[NH2:2].[N:3]#[N:4] (loss of nitrogen): broken C1-N3, N4-H5; formed N2-H5; ΔE = -217 ± 2 kJ/mol, Ea = 56 ± 2 kJ/mol

CC[C:1](C)(N=[NH:4])[CH:2]=[NH:3] → CC/[C:1](C)=N\[NH2:4].[CH:2]#[N:3] (loss of hydrogen cyanide): broken C1-C2, N3-H5; formed N4-H5; ΔE = 8 ± 2 kJ/mol, Ea = 125 ± 2 kJ/mol

CC[C:1](C)(N=[NH:4])[CH:2]=[NH:3] → CC/[C:1](C)=N/[NH2:4].[CH:2]#[N:3] (loss of hydrogen cyanide): broken C1-C2, N3-H5; formed N4-H5; ΔE = 5 ± 2 kJ/mol, Ea = 126 ± 2 kJ/mol

C[C:3](C=N)(N=[NH:4])[CH2:2][CH3:1] → C/[C:3](C=N)=N/[NH2:4].[CH2:1]=[CH2:2] (loss of ethylene): broken C1-H5, C2-C3; formed N4-H5; ΔE = 71 ± 2 kJ/mol, Ea = 203 ± 2 kJ/mol

CC[C:1](C=N)([CH3:2])[N:3]=[NH:4] → CC[CH:1](C=N)[CH3:2].[N:3]#[N:4] (loss of nitrogen): broken C1-N3, C2-H5, N4-H6; formed C1-H5, C2-H6; ΔE = -219 ± 2 kJ/mol, Ea = 279 ± 2 kJ/mol

---

O=C(/C=C/C(O)c1cccs1)S(=O)([CH3:1])=[O:2] → O=C(/C=C/C(O)c1cccs1)S(=O)(=[CH2:1])[OH:2] ([1,3] hydrogen shift): broken C1-H3; formed O2-H3; ΔE = 184 ± 4 kJ/mol, Ea = 272 ± 4 kJ/mol

---

OC(CCl)/[CH:1]=C/C=[O:2] → O[C@H](CCl)[C@H:1]1C=C[O:2]1 (ring closure (ring of 4)): formed C1-O2; ΔE = 102 ± 2 kJ/mol, Ea = 212 ± 2 kJ/mol

O=C/[CH:4]=[CH:3]/[CH:1](CCl)[OH:2] → O=C[CH2:4][CH2:3][C:1](CCl)=[O:2] (rearrangement): broken C1-H5, O2-H6; formed C3-H5, C4-H6; ΔE = -53 ± 2 kJ/mol, Ea = 249 ± 2 kJ/mol

OC(/[CH:1]=C/C=[O:2])[CH2:3]Cl → O[C@H]1[C@H:1](/C=C\[OH:2])[C@@H:3]1Cl (rearrangement): broken C3-H4; formed C1-C3, O2-H4; ΔE = 79 ± 2 kJ/mol, Ea = 256 ± 3 kJ/mol

O=C/C=C/[CH:1](O)[CH2:2][Cl:3] → O=C/C=C/[C:1](O)=[CH2:2].[ClH:3] (loss of hydrogen chloride): broken C1-H4, C2-Cl3; formed Cl3-H4; ΔE = 38 ± 2 kJ/mol, Ea = 262 ± 2 kJ/mol

O=C/C=[CH:3]/[CH:1](CCl)[OH:2] → O=CC=[C:3]=[CH:1]CCl.[OH2:2] (loss of water): broken C1-O2, C3-H4; formed O2-H4; ΔE = 102 ± 2 kJ/mol, Ea = 327 ± 2 kJ/mol

---

CC(C#[C:3]Cl)=[S:2].CC1N2C[CH2:1]N12 → CC(=C=[C:3](Cl)[C@H:1]1CN2[C@H](C)N21)[SH:2] (addition): broken C1-H4; formed C1-C3, H4-S2; ΔE = -134 ± 4 kJ/mol, Ea = 227 ± 4 kJ/mol

C1CN2C([CH3:1])N12.CC(C#[C:3]Cl)=[S:2] → CC(=C=[C:3](Cl)[CH2:1]C1N2CCN12)[SH:2] (addition): broken C1-H4; formed C1-C3, H4-S2; ΔE = -125 ± 4 kJ/mol, Ea = 236 ± 4 kJ/mol

---

FC1(F)C[NH:3]O1.O=[C:1]1CO[NH:2]1 → O=[C:1](CO[NH2:2])[N:3]1CC(F)(F)O1 (two become one): broken C1-N2, N3-H4; formed C1-N3, N2-H4; ΔE = -96 ± 3 kJ/mol, Ea = 186 ± 3 kJ/mol

---

C[S:1][C:2]1([CH3:3])COCO1 → C1OC[C:2](=[CH2:3])O1.C[SH:1] (loss of methanethiol): broken S1-C2, C3-H4; formed S1-H4; ΔE = 102 ± 2 kJ/mol, Ea = 254 ± 2 kJ/mol

CS[C:1]1([CH3:2])COC[O:3]1 → CS[C:1](COC[OH:3])=[CH2:2] (rearrangement): broken C1-O3, C2-H4; formed O3-H4; ΔE = 53 ± 2 kJ/mol, Ea = 255 ± 2 kJ/mol

C[C:3]1([S:2][CH3:1])COC[O:4]1 → C[C:3](COC[O:4][CH3:1])=[S:2] (rearrangement): broken C1-S2, C3-O4; formed C1-O4; ΔE = 80 ± 2 kJ/mol, Ea = 332 ± 2 kJ/mol

CS[C:1]1(C)CO[CH2:2][O:3]1 → CS[CH:1](C)CO[CH:2]=[O:3] (rearrangement): broken C1-O3, C2-H4; formed C1-H4; ΔE = -60 ± 2 kJ/mol, Ea = 334 ± 9 kJ/mol

C[C:3]1([S:2][CH3:1])COC[O:4]1 → C[C:3]1([CH3:1])COC[O:4][S:2]1 (rearrangement): broken C1-S2, C3-O4; formed C1-C3, S2-O4; ΔE = 21 ± 2 kJ/mol, Ea = 375 ± 2 kJ/mol

CSC1(C)O[CH2:3][O:2][CH2:1]1 → CSC(C)(O[CH3:3])[CH:1]=[O:2] (rearrangement): broken C1-H4, O2-C3; formed C3-H4; ΔE = 25 ± 2 kJ/mol, Ea = 382 ± 9 kJ/mol

---

CS(=O)C(=O)/C=[CH:3]/[CH:1](C1CC1)[OH:2] → C1CC1[CH:1]=[O:2].CS(=O)C(=O)C=[CH2:3] (fragmentation): broken C1-C3, O2-H4; formed C3-H4; ΔE = 56 ± 4 kJ/mol, Ea = 408 ± 4 kJ/mol

---

C1=C[NH:4][CH2:3][O:2][C:1]12CCC=N2 → C1=N/[C:1](=C/C=[NH:4])CC1.[O:2]=[CH2:3] (retro-[4+2] cycloaddition): broken C1-O2, C3-N4; ΔE = 105 ± 3 kJ/mol, Ea = 167 ± 3 kJ/mol

C1=C[NH:4][CH2:3][O:2][C:1]12CCC=N2 → C1=N/[C:1](=C\C=[NH:4])CC1.[O:2]=[CH2:3] (retro-[4+2] cycloaddition): broken C1-O2, C3-N4; ΔE = 102 ± 3 kJ/mol, Ea = 167 ± 3 kJ/mol

C1=NC2(C[CH2:2]1)OCNC=[CH:1]2 → C1=[NH+]COC2(C[CH:2]=C[N-]2)[CH2:1]1 (hydrogen shift): broken C2-H3; formed C1-H3; ΔE = 247 ± 9 kJ/mol, Ea = 265 ± 3 kJ/mol

C1=C[NH:3][CH2:2][O:1]C12CCC=N2 → C1=NC(/C=C\[N:3]=[CH2:2])([OH:1])CC1 (rearrangement): broken O1-C2, N3-H4; formed O1-H4; ΔE = 47 ± 3 kJ/mol, Ea = 272 ± 3 kJ/mol

C1=CC2(CC[CH:1]=[N:2]2)OCN1 → C1=CC2(CC[C:1][NH:2]2)OCN1 ([1,2] hydrogen shift): broken C1-H3; formed N2-H3; ΔE = 143 ± 3 kJ/mol, Ea = 333 ± 3 kJ/mol

---

CCC(O)/C=C/C(=O)C([CH3:1])=[O:2] → CCC(O)/C=C/C(=O)C(=[CH2:1])[OH:2] ([1,3] hydrogen shift): broken C1-H3; formed O2-H3; ΔE = 29 ± 2 kJ/mol, Ea = 305 ± 2 kJ/mol

CC(=O)C(=O)/C=C/[CH:1]([OH:2])[CH2:3]C → CC(=O)C(=O)/C=C/[CH:1]=[O:2].C[CH3:3] (loss of ethane): broken C1-C3, O2-H4; formed C3-H4; ΔE = 59 ± 2 kJ/mol, Ea = 387 ± 2 kJ/mol

---

O=CC(=O)/C=C/[C@H:1](O)[C@H:2]1C[O:3]1 → O=CC(=O)/C=C/[C:1](O)=[CH:2]/C[OH:3] (rearrangement): broken C1-H4, C2-O3; formed O3-H4; ΔE = -88 ± 2 kJ/mol, Ea = 264 ± 2 kJ/mol

O=CC(=O)/C=C/[C@H](O)[C@H:1]1[CH2:2][O:3]1 → O=CC(=O)/C=C/C(O)[CH2:1][CH:2]=[O:3] (rearrangement): broken C1-O3, C2-H4; formed C1-H4; ΔE = -88 ± 2 kJ/mol, Ea = 265 ± 9 kJ/mol

O=CC(=O)/C=C/[C@H](O)[C@H:1]1[CH2:2][O:3]1 → O=CC(=O)/C=C/C(O)[C:1]([CH3:2])=[O:3] (rearrangement): broken C1-H4, C2-O3; formed C2-H4; ΔE = -120 ± 2 kJ/mol, Ea = 269 ± 9 kJ/mol

O=CC(/C=[CH:1]/[C@H](O)[C@H:3]1CO1)=[O:2] → O=C/C(=C/[C@@H:1]1[C@H](O)[C@:3]12CO2)[OH:2] (rearrangement): broken C3-H4; formed C1-C3, O2-H4; ΔE = 75 ± 2 kJ/mol, Ea = 297 ± 2 kJ/mol

O=CC(=O)/C=C/[C@H:1]([OH:2])[C@H:3]1CO1 → C1O[CH2:3]1.O=CC(=O)/C=C/[CH:1]=[O:2] (fragmentation): broken C1-C3, O2-H4; formed C3-H4; ΔE = 84 ± 2 kJ/mol, Ea = 368 ± 2 kJ/mol

O=CC(=O)/C=[CH:3]/[C@@H:1]([C@H]1CO1)[OH:2] → C1OC1[CH:1]=[O:2].O=CC(=O)C=[CH2:3] (fragmentation): broken C1-C3, O2-H4; formed C3-H4; ΔE = 78 ± 2 kJ/mol, Ea = 398 ± 2 kJ/mol

---

CC([O:3][CH:1](/C=C/C=O)[OH:2])=[O:4] → CC(=[O:3])[OH:4].O=C/C=C/[CH:1]=[O:2] (loss of acetic acid): broken C1-O3, O2-H5; formed O4-H5; ΔE = 44 ± 2 kJ/mol, Ea = 94 ± 2 kJ/mol

CC([O:3][CH:1](O)/C=[CH:2]/C=O)=[O:4] → CC(=[O:3])[O:4][CH:2](C=O)/C=[CH:1]\O ([3,3] sigmatropic shift): broken C1-O3; formed C2-O4; ΔE = 20 ± 2 kJ/mol, Ea = 197 ± 2 kJ/mol

CC([O:3][CH:1](O)/[CH:2]=C/C=O)=[O:4] → CC(=[O:3])[OH:4].O=CC=[C:2]=[CH:1]O (loss of acetic acid): broken C1-O3, C2-H5; formed O4-H5; ΔE = 139 ± 2 kJ/mol, Ea = 237 ± 2 kJ/mol

O=C/[CH:2]=[CH:1]/C(O)OC([CH3:3])=[O:4] → O=C[CH2:2][C@@H:1]1[C@H](O)OC(=[CH2:3])[O:4]1 (rearrangement): broken C3-H5; formed C1-O4, C2-H5; ΔE = 74 ± 2 kJ/mol, Ea = 286 ± 2 kJ/mol

CC(=O)OC([OH:1])/[CH:2]=[CH:3]/C=O → CC(=O)O[C@H]1[O:1][C@@H:2]1[CH2:3]C=O (rearrangement): broken O1-H4; formed O1-C2, C3-H4; ΔE = 78 ± 2 kJ/mol, Ea = 315 ± 2 kJ/mol

---

CC(=O)C(/C=[CH:1]/CO)=[O:2] → CC(=O)C1=C[CH:1](CO)[O:2]1 (ring closure (ring of 4)): formed C1-O2; ΔE = 99 ± 2 kJ/mol, Ea = 206 ± 2 kJ/mol

CC(=O)C(/C=[CH:2]/C[OH:1])=[O:3] → CC(=O)/C(=C/[CH:2]1C[O:1]1)[OH:3] (rearrangement): broken O1-H4; formed O1-C2, O3-H4; ΔE = 50 ± 2 kJ/mol, Ea = 214 ± 2 kJ/mol

O=C(/C=C/CO)C([CH3:1])=[O:2] → O=C(/C=C/CO)C(=[CH2:1])[OH:2] ([1,3] hydrogen shift): broken C1-H3; formed O2-H3; ΔE = 22 ± 2 kJ/mol, Ea = 303 ± 2 kJ/mol

CC(=O)C(=O)/C=[CH:3]/[CH2:1][OH:2] → CC(=O)C(=O)C=[C:3]=[CH2:1].[OH2:2] (loss of water): broken C1-O2, C3-H4; formed O2-H4; ΔE = 92 ± 2 kJ/mol, Ea = 332 ± 2 kJ/mol

CC(=O)C(/C=C/[CH2:1]O)=[O:2] → CC(=O)/C(=C\C=[CH:1]/O)[OH:2] ([1,5] hydrogen shift): broken C1-H3; formed O2-H3; ΔE = -11 ± 2 kJ/mol, Ea = 368 ± 2 kJ/mol

CC(=O)C(=O)/C=[CH:3]/[CH2:1][OH:2] → CC(=O)C(=O)C=[CH2:3].[CH2:1]=[O:2] (loss of formaldehyde): broken C1-C3, O2-H4; formed C3-H4; ΔE = 84 ± 2 kJ/mol, Ea = 403 ± 2 kJ/mol